Calculated barriers (gas phase, electronic energies; relative to separate molecules; ±3 kJ/mol)

C/[C:1](=C\[NH2:2])PO.CC(Br)[C:3]#[N:4] → C[C@H](Br)[C:3]([C@@:1](C)(C=[NH:2])PO)=[NH:4] (addition): broken N2–H5; formed C1–C3, H5–N4; barrier 165 kJ/mol

---

C/C(C=[O:1])=C(\N(C)[SiH3])[OH:2] → C/C(=C/[OH:1])C(N(C)[SiH3])=[O:2] ([1,5] hydrogen shift): broken O2–H3; formed O1–H3; barrier 1 kJ/mol

C/[C:1](C=O)=C(/O)[N:2](C)[SiH3:3] → C[C:1](C=O)(/C(O)=[N:2]/C)[SiH3:3] ([1,3] shift of a group): broken N2–Si3; formed C1–Si3; barrier 127 kJ/mol

C/C(C=O)=[C:1](/[OH:2])[N:3](C)[SiH3] → CC(C=O)=[C:1]=[O:2].C[NH:3][SiH3] (fragmentation): broken C1–N3, O2–H4; formed N3–H4; barrier 198 kJ/mol

C[N:2](/C(O)=C(/C=O)[CH3:1])[SiH3:3] → C/[N:2]=C(\O)C(C=O)=[CH2:1].[SiH4:3] (fragmentation): broken C1–H4, N2–Si3; formed Si3–H4; barrier 248 kJ/mol

---

C/C=[N:1]/[S:2][CH:3](N)OC → C/C=[N+:1](/[S-:2])[CH:3](N)OC ([1,2] shift of a group): broken S2–C3; formed N1–C3; barrier 151 kJ/mol

CO[CH:3]([S:2]/N=[CH:1]/C)[NH2:4] → CO[CH:3]=[NH:4].C[CH2:1]N=[S:2] (fragmentation): broken S2–C3, N4–H5; formed C1–H5; barrier 188 kJ/mol

C/C=N/[S:1][CH:2](N)[O:3][CH3:4] → C/C=N/[S:1][CH3:4].N[CH:2]=[O:3] (fragmentation): broken S1–C2, O3–C4; formed S1–C4; barrier 292 kJ/mol